Easiest reactions found, calculated (gas phase, electronic energies; products apart; closed-shell steps only; machine-learned potential)

reaction, reaction energy, barrier (kcal/mol)
CC(N)CCC#N>>CC1CCC(=N)N1  -7 ± 1  65 ± 1
CC(N)CCC#N>>C/C=C/CC#N.N  15 ± 1  72 ± 1
CC(N)CCC#N>>C=C(C)N.C=C=N  44 ± 1  76 ± 1
CC(N)CCC#N>>CC1(N)CC[C]N1  34 ± 1  86 ± 1
CC(N)CCC#N>>CC=N.CCC#N  18 ± 1  103 ± 1
CC(N)CCC#N>>C[C@H](N)[C@@H]1CC1=N  39 ± 1  115 ± 1
C#CCC(N)CCl>>C=C=C.N=CCCl  22 ± 1  53 ± 1
C#CCC(N)CCl>>C=C=C.N/C=C/Cl  25 ± 1  62 ± 1
C#CCC(N)CCl>>C#CCCC(N)Cl  -4 ± 1  62 ± 1
C#CCC(N)CCl>>C#CCC=N.CCl  22 ± 1  86 ± 2
NC([SiH3])C[N+](=O)[O-]>>C=CN.O=NO[SiH3]  -6 ± 1  45 ± 1
NC([SiH3])C[N+](=O)[O-]>>C=[N+]([O-])O.N=C[SiH3]  37 ± 1  45 ± 1
NC([SiH3])C[N+](=O)[O-]>>C=C(N)[SiH3].O=NO  12 ± 1  48 ± 1
NC([SiH3])C[N+](=O)[O-]>>NC(C[NH+]=O)[SiH2][O-]  -11 ± 1  53 ± 1
NC([SiH3])C[N+](=O)[O-]>>NC([SiH3])CON=O  2 ± 1  60 ± 1
NC([SiH3])C[N+](=O)[O-]>>NC([SiH3])/C=[N+](\[O-])O  12 ± 1  65 ± 1
NC([SiH3])C[N+](=O)[O-]>>NC([SiH3])/C=[N+](/[O-])O  14 ± 1  70 ± 1